Isomers by computed energy, kJ/mol (gas phase, electronic energies; best shapes found)

| isomer | energy |
|---|---|
| CC(=O)C(F)C(C)C | 0 |
| C/C(O)=C(\F)C(C)C | 56 ± 2 |
| C/C(F)=C(\O)C(C)C | 57 ± 2 |
| CC1(C)[C@H](F)[C@]1(C)O | 106 ± 2 |

---

| isomer | energy |
|---|---|
| C=CCC(=O)/C=N/C=C/N | 0 |
| C[C@H]1C[C@@H]2O/C(=C\N)N=C12 | 57 ± 3 |
| C[C@H]1CC(=O)[C@@H]1N=C=CN | 79 ± 3 |
| C[C@H]1C=C([O-])[C@@H]1/N=C/C=[NH2+] | 214 ± 9 |

---

| isomer | energy |
|---|---|
| CC1=NCC1(C)/N=[SH]\O | 0 |
| CC1=NCC1(C)N(O)S | 15 ± 3 |
| C=N/C(C)=C(\C)N(O)S | 27 ± 3 |

---

| isomer | energy |
|---|---|
| C[SiH2][C@H]1CN(C)[Si@H]1O | 0 |
| CN1C[C@H]([SiH2]O)[Si@H]1C | 25 ± 2 |
| C[SiH2]C1CNCO[SiH2]1 | 69 ± 2 |
| C=NCC([SiH2]C)[SiH2]O | 89 ± 2 |